Lowest calculated barriers found (gas phase, electronic energies; ±0.7 kcal/mol)

Reactant: C[SiH2][C@@](C)(O)[C@@H]1C[Si]1(C)C
Product: C[SiH2]/C(C)=C\C[Si](C)(C)O
Barrier: 24 kcal/mol
Reaction energy: -56 kcal/mol

Reactant: C[SiH2][C@@](C)(O)[C@@H]1C[Si]1(C)C
Product: C[C@@H]([C@@H]1C[Si]1(C)C)[Si@H](C)O
Barrier: 36 kcal/mol
Reaction energy: -43 kcal/mol